Isomers by computed energy, kcal/mol (gas phase, electronic energies; best shapes found; ±0.5 kcal/mol)

O=C=C1C=CCC(=O)C1 < C=C1CCC(=C=C=O)O1 < CCC#CC(=O)C=C=O < O=C1C#CCCC(=O)C1 < O=C1C#CCCC(O)=C1 < O=C1C=C(O)C#CCC1 < C=C(O)CC=C=C=C=O
0, 24, 27, 32, 41, 42, 49

---

C/C=C(/Br)CCC#N < CC1N=CCC=C1Br < CC1=N[C@@H]2C[C@@H]2[C@@H]1Br < C[C@@H]1N2CC=C[C@]12Br
0, 3, 8, 24